Calculated reactions, lowest barriers found (gas phase, electronic energies; reactants and products apart; closed-shell steps only; machine-learned potential)

reactant: C1=CCCC1.[CH2-][S+](C)C
product: C[S+](C)CC1[CH-]CCC1
reaction energy: 24 ± 1 kcal/mol
barrier: 33 ± 1 kcal/mol

reactant: C1=CCCC1.[CH2-][S+](C)C
product: [CH2-][S+](C)CC1CCCC1
reaction energy: -23 ± 1 kcal/mol
barrier: 88 ± 1 kcal/mol

reactant: C1=CCC=C1.C=COc1ccccc1
product: C1=C[C@@H]2C[C@H]1C[C@H]2Oc1ccccc1
reaction energy: -29 ± 1 kcal/mol
barrier: 21 ± 1 kcal/mol

reactant: CC(CN)[N+](=O)[O-]
product: C/C=[N+](\[O-])O.C=N
reaction energy: 37 ± 1 kcal/mol
barrier: 48 ± 1 kcal/mol

reactant: CC(CN)[N+](=O)[O-]
product: C=CCN.O=NO
reaction energy: 24 ± 1 kcal/mol
barrier: 50 ± 1 kcal/mol

reactant: CC(CN)[N+](=O)[O-]
product: C/C=C\N.O=NO
reaction energy: 17 ± 1 kcal/mol
barrier: 52 ± 1 kcal/mol

reactant: CC(CN)[N+](=O)[O-]
product: C/C=C/N.O=NO
reaction energy: 18 ± 1 kcal/mol
barrier: 52 ± 1 kcal/mol

reactant: CC(CN)[N+](=O)[O-]
product: CC(CN)ON=O
reaction energy: 2 ± 1 kcal/mol
barrier: 61 ± 1 kcal/mol

reactant: CC(CN)[N+](=O)[O-]
product: C/C(CN)=[N+](\[O-])O
reaction energy: 14 ± 1 kcal/mol
barrier: 70 ± 1 kcal/mol

reactant: CN1C=CCCC1S
product: C[N+]1=CCCCC1[S-]
reaction energy: 17 ± 1 kcal/mol
barrier: 26 ± 1 kcal/mol

reactant: CN1C=CCCC1S
product: C[NH+]1C=CCCC1[S-]
reaction energy: 24 ± 1 kcal/mol
barrier: 33 ± 1 kcal/mol

reactant: CN1C=CCCC1S
product: CN1C[C@@H]2CC[C@H]1S2
reaction energy: -5 ± 1 kcal/mol
barrier: 62 ± 2 kcal/mol

reactant: CN1C=CCCC1S
product: C/N=C/CC/C=C/S
reaction energy: 16 ± 1 kcal/mol
barrier: 80 ± 1 kcal/mol

reactant: C=COC(F)(F)F
product: C=CF.O=C(F)F
reaction energy: 11 ± 1 kcal/mol
barrier: 74 ± 1 kcal/mol

reactant: C=COC(F)(F)F
product: C#C.OC(F)(F)F
reaction energy: 28 ± 1 kcal/mol
barrier: 80 ± 1 kcal/mol

reactant: C=COC(F)(F)F
product: O=CCC(F)(F)F
reaction energy: -10 ± 1 kcal/mol
barrier: 90 ± 2 kcal/mol

reactant: CC1=C(C)ONC=N1
product: CC(=O)/C(C)=N\C=N
reaction energy: -35 ± 1 kcal/mol
barrier: 15 ± 1 kcal/mol

reactant: CC1=C(C)ONC=N1
product: CC1=NCN2OC12C
reaction energy: -1 ± 1 kcal/mol
barrier: 67 ± 1 kcal/mol

reactant: CC1=C(C)ONC=N1
product: CC1=C(C)ON[C]N1
reaction energy: 18 ± 1 kcal/mol
barrier: 71 ± 1 kcal/mol

reactant: CC[C@@H](Br)[C@@H](C)N
product: Br.C/C=C/C(C)N
reaction energy: 22 ± 1 kcal/mol
barrier: 49 ± 1 kcal/mol

reactant: CC[C@@H](Br)[C@@H](C)N
product: Br.C/C=C\C(C)N
reaction energy: 23 ± 1 kcal/mol
barrier: 55 ± 1 kcal/mol

reactant: CC[C@@H](Br)[C@@H](C)N
product: C[C@@H](N)[C@@H](C)CBr
reaction energy: 1 ± 1 kcal/mol
barrier: 64 ± 1 kcal/mol

reactant: CC[C@@H](Br)[C@@H](C)N
product: CC[C-](Br)C(C)[NH3+]
reaction energy: 62 ± 1 kcal/mol
barrier: 65 ± 1 kcal/mol

reactant: CC[C@@H](Br)[C@@H](C)N
product: C=CC(Br)CC.N
reaction energy: 18 ± 1 kcal/mol
barrier: 74 ± 1 kcal/mol

reactant: CC[C@@H](Br)[C@@H](C)N
product: C=CN.CCCBr
reaction energy: 23 ± 1 kcal/mol
barrier: 90 ± 1 kcal/mol

reactant: CC[C@@H](Br)[C@@H](C)N
product: CC=N.CCCBr
reaction energy: 20 ± 1 kcal/mol
barrier: 101 ± 1 kcal/mol

reactant: C[C@@H]1OC=C(CN)[C@@]1(O)S
product: CC1OC=C(CN)C1=O.S
reaction energy: 4 ± 1 kcal/mol
barrier: 40 ± 1 kcal/mol

reactant: C[C@@H]1OC=C(CN)[C@@]1(O)S
product: CC1OC=C(CN)C1=S.O
reaction energy: 2 ± 1 kcal/mol
barrier: 41 ± 1 kcal/mol

reactant: C[C@@H]1OC=C(CN)[C@@]1(O)S
product: C=C[C@](O)(S)[C@@H](C=O)CN
reaction energy: 8 ± 1 kcal/mol
barrier: 79 ± 1 kcal/mol

reactant: C[C@@H]1OC=C(CN)[C@@]1(O)S
product: CCO/C=C(/CN)C(=O)S
reaction energy: 3 ± 1 kcal/mol
barrier: 89 ± 1 kcal/mol

reactant: C=CCC.C=[N+](C)[O-]
product: CCC1CCN(C)O1
reaction energy: -33 ± 1 kcal/mol
barrier: 12 ± 1 kcal/mol

reactant: C=CCC.C=[N+](C)[O-]
product: CCC1CON(C)C1
reaction energy: -31 ± 1 kcal/mol
barrier: 14 ± 1 kcal/mol

reactant: C=CCC.C=[N+](C)[O-]
product: C=[N+]([O-])CC(C)CC
reaction energy: -27 ± 1 kcal/mol
barrier: 79 ± 1 kcal/mol

reactant: CC(C)C1(C)NCN1
product: C=N.CC(=N)C(C)C
reaction energy: 5 ± 1 kcal/mol
barrier: 54 ± 1 kcal/mol

reactant: CC(C)C1(C)NCN1
product: CC1=NCN1.CCC
reaction energy: 12 ± 1 kcal/mol
barrier: 94 ± 1 kcal/mol

reactant: C=CC(=O)O.CCO
product: C=CC(O)(O)OCC
reaction energy: 2 ± 1 kcal/mol
barrier: 40 ± 1 kcal/mol

reactant: C=CC(=O)O.CCO
product: CCOCCC(=O)O
reaction energy: -17 ± 1 kcal/mol
barrier: 43 ± 1 kcal/mol

reactant: C=CC(=O)O.CCO
product: C=CC(=O)OCC.O
reaction energy: -4 ± 1 kcal/mol
barrier: 48 ± 1 kcal/mol

reactant: C=CC(=O)O.CCO
product: CCOC(C)C(=O)O
reaction energy: -17 ± 1 kcal/mol
barrier: 57 ± 1 kcal/mol

reactant: C=CC(=O)O.CCO
product: CCCC(O)C(=O)O
reaction energy: -26 ± 1 kcal/mol
barrier: 84 ± 1 kcal/mol

reactant: C=CC(=O)O.CCO
product: OCCCC=C(O)O
reaction energy: 3 ± 1 kcal/mol
barrier: 97 ± 1 kcal/mol

reactant: C[C@@H]1CCC[C@@]1(C)/C=N/N
product: C[C@@H]1CCC[C@@]1(C)C#N.N
reaction energy: -21 ± 1 kcal/mol
barrier: 61 ± 1 kcal/mol

reactant: C[C@@H]1CCC[C@@]1(C)/C=N/N
product: C[C@@H]1CCC[C@@]1(C)CN=N
reaction energy: 6 ± 1 kcal/mol
barrier: 72 ± 1 kcal/mol